Computed reactant, transition state and product (gas phase, electronic energies; from a machine-learned potential, ±2 kJ/mol)

CC1OCSC(=O)SC1=C=N → C/C=C(\C#N)SC(=O)SCO

Start (Å)
C -1.555 1.151 1.141
C -0.368 0.769 0.288
O -0.868 0.587 -1.041
C 0.006 -0.075 -1.899
S 1.628 0.705 -2.148
C 2.677 0.089 -0.852
O 3.866 0.204 -0.975
S 2.117 -0.583 0.707
C 0.359 -0.465 0.765
C -0.288 -1.503 1.258
N -0.869 -2.383 1.875
H -2.267 0.328 1.194
H -2.055 2.010 0.700
H -1.229 1.403 2.148
H 0.363 1.581 0.269
H -0.452 -0.060 -2.885
H 0.181 -1.108 -1.596
H -1.272 -3.135 1.324

Saddle point (Å), 187 kJ/mol above the start
C -1.507 1.209 1.260
C -0.337 0.664 0.483
O -0.966 -0.033 -0.713
C 0.005 -0.601 -1.641
S 1.478 0.345 -1.982
C 2.697 -0.047 -0.687
O 3.848 0.092 -0.990
S 2.273 -0.341 1.019
C 0.546 -0.349 1.167
C -0.217 -1.476 1.147
N -1.210 -2.045 0.796
H -2.103 0.400 1.678
H -2.137 1.827 0.624
H -1.122 1.812 2.079
H 0.274 1.452 0.050
H -0.524 -0.671 -2.587
H 0.274 -1.599 -1.298
H -1.303 -1.124 -0.132

Product (Å), -44 kJ/mol from the start
C -1.219 1.397 1.572
C 0.158 0.914 1.291
O -1.313 -0.317 -1.389
C -0.132 -0.853 -1.932
S 1.139 0.419 -2.119
C 2.419 0.060 -0.932
O 3.537 0.422 -1.165
S 2.140 -0.836 0.614
C 0.502 -0.367 1.084
C -0.465 -1.417 1.174
N -1.252 -2.269 1.190
H -1.912 0.577 1.744
H -1.570 1.972 0.713
H -1.222 2.059 2.437
H 0.944 1.655 1.195
H -0.301 -1.209 -2.950
H 0.280 -1.668 -1.337
H -1.767 -1.022 -0.917

Changing bonds at start, saddle and product (Å; atoms numbered as listed): C2-O3 1.43, 1.52, 3.30; N11-H18 1.02, 1.31, 2.50; O3-H18 4.43, 1.28, 0.96


C/[O+]=C/C(C)C → COC[C+](C)C ([1,2] hydrogen shift)

Start (Å)
C 1.852 0.249 0.140
C 0.486 0.715 0.610
C 0.015 2.023 -0.075
C -0.584 -0.256 0.397
O -0.390 -1.305 -0.256
C -1.482 -2.255 -0.506
H 2.588 1.011 0.379
H 1.859 0.097 -0.938
H 2.150 -0.679 0.622
H 0.474 0.905 1.691
H -0.960 2.349 0.281
H 0.739 2.797 0.160
H -0.019 1.897 -1.156
H -1.591 -0.066 0.776
H -1.165 -3.189 -0.057
H -1.552 -2.341 -1.583
H -2.399 -1.877 -0.065

Saddle point (Å), 88 kJ/mol above the start
C 1.866 0.214 -0.074
C 0.492 0.738 -0.121
C 0.235 2.182 -0.301
C -0.598 -0.151 0.034
O -0.361 -1.468 -0.001
C -1.503 -2.289 0.318
H 2.584 0.963 0.240
H 2.092 -0.077 -1.108
H 1.933 -0.697 0.514
H -0.422 0.323 1.122
H -0.816 2.444 -0.209
H 0.848 2.776 0.374
H 0.566 2.418 -1.317
H -1.595 0.203 -0.228
H -1.153 -3.312 0.262
H -2.293 -2.122 -0.412
H -1.856 -2.070 1.324

Product (Å), +76 kJ/mol from the start
C 1.815 0.221 -0.256
C 0.502 0.794 -0.064
C 0.285 2.235 -0.039
C -0.639 -0.097 0.110
O -0.289 -1.422 0.031
C -1.394 -2.304 0.261
H 2.609 0.947 -0.385
H 1.748 -0.489 -1.090
H 2.000 -0.452 0.593
H -1.085 0.191 1.084
H -0.747 2.523 0.139
H 0.952 2.675 0.709
H 0.637 2.638 -0.995
H -1.401 0.216 -0.630
H -1.003 -3.310 0.171
H -2.173 -2.140 -0.483
H -1.796 -2.150 1.263

Bond lengths, start to saddle to product (Å; atoms in order): C2-H10 1.10, 1.60, 2.05; C4-H10 2.04, 1.20, 1.11